Calculated barriers (gas phase, no zero-point energy; closed-shell steps only)

**CC(C)(C)C=C=CC#N**

| product | barrier (kcal/mol) |
|---|---|
| C#CCC#N.C=C(C)C | 62.6 ± 0.6 |

**COCC=C=CCN**

| product | barrier (kcal/mol) |
|---|---|
| C=C/C=C/CN.C=O | 46.5 ± 0.6 |
| C#CCCOC.C=N | 52.3 ± 0.6 |
| C=C=CCOC.C=N | 69.4 ± 0.6 |

**C(=CC1CC1)=CC1CO1**

| product | barrier (kcal/mol) |
|---|---|
| O=CCC=C=CC1CC1 | 50.1 ± 2.0 |
| O=C/C=C\C=C/C1CC1 | 50.7 ± 0.4 |
| C=C/C=C\C=C/C1CO1 | 55.9 ± 2.0 |
| CC(=O)C=C=CC1CC1 | 63.9 ± 2.1 |
| OCC=C=C=CC1CC1 | 68.0 ± 0.4 |
| CC/C=C/C#CC1CO1 | 73.9 ± 0.4 |
| C#CCC1CO1.C1=CC1 | 76.3 ± 0.4 |

**COCC=C=CS(C)(=O)=O**

| product | barrier (kcal/mol) |
|---|---|
| C=C/C=C\S(C)(=O)=O.C=O | 46.8 ± 0.7 |
| COCC#CC=S(C)(=O)O | 54.8 ± 0.7 |
| COCC=C=C=S(C)(=O)O | 59.2 ± 0.7 |
| COCC1=CC=S(C)(=O)O1 | 61.9 ± 0.7 |
| C=S(=O)(O)C=C=CCOC | 65.0 ± 0.7 |
| CO/C=C\C=C/S(C)(=O)=O | 71.0 ± 0.8 |

**C=C=CNC(C)=O**

| product | barrier (kcal/mol) |
|---|---|
| C=C=C/N=C(\C)O | 44.9 ± 0.5 |
| C#CCOC(C)=N | 53.9 ± 0.5 |
| C=C=O.C=CC=N | 60.3 ± 0.5 |
| C=C/C=N/C(C)=O | 63.1 ± 0.5 |
| C=C=CNC(=C)O | 70.7 ± 0.5 |
| CC=C=NC(C)=O | 71.9 ± 0.5 |
| C=C/C=[NH+]/C(=C)[O-] | 75.5 ± 0.5 |
| C=C/C=N\C(C)=O | 79.4 ± 0.6 |
| C.C=C=CN=C=O | 86.6 ± 0.5 |

**NC=C=C[N+](=O)[O-]**

| product | barrier (kcal/mol) |
|---|---|
| C#CC(N)ON=O | 32.8 ± 0.5 |
| C#CC=N.O=NO | 36.9 ± 0.5 |
| [NH2+]=CC1=CN([O-])O1 | 39.0 ± 0.5 |
| [NH2+]=C=C=CN([O-])O | 46.7 ± 0.5 |